Lowest calculated barriers found (gas phase, no zero-point energy; products apart; closed-shell steps only; machine-learned potential)

N#Cc1ccc(CCO)cc1
- N#CC1=CC=C2CCOC2C1: barrier 3.68 ± 0.04 eV; ΔE 1.06 ± 0.03 eV
- N#CC1=C[C@@H]2OCC[C@H]2C=C1: barrier 3.97 ± 0.03 eV; ΔE 1.37 ± 0.03 eV
- C=O.Cc1ccc(C#N)cc1: barrier 4.04 ± 0.03 eV; ΔE 0.81 ± 0.03 eV  (loss of formaldehyde)

* * *

OC(S)CBr
- O.S=CCBr: barrier 1.90 ± 0.02 eV; ΔE 0.59 ± 0.02 eV  (loss of water)
- O=CCBr.S: barrier 2.19 ± 0.02 eV; ΔE 0.58 ± 0.02 eV  (loss of hydrogen sulfide)
- Br.CC(O)=S: barrier 2.45 ± 0.02 eV; ΔE 0.00 ± 0.02 eV  (loss of hydrogen bromide)
- OCC(S)Br: barrier 2.61 ± 0.02 eV; ΔE 0.06 ± 0.02 eV
- Br.SC1CO1: barrier 2.72 ± 0.02 eV; ΔE 1.52 ± 0.02 eV  (loss of hydrogen bromide)
- O/C=C/Br.S: barrier 2.89 ± 0.02 eV; ΔE 0.99 ± 0.02 eV  (loss of hydrogen sulfide)
- CBr.OC=S: barrier 3.71 ± 0.02 eV; ΔE 0.44 ± 0.02 eV  (loss of bromomethane)

* * *

OCCCC(O)C(F)(F)F
- C=CCC(O)C(F)(F)F.O: barrier 3.13 ± 0.03 eV; ΔE 0.51 ± 0.03 eV  (loss of water)
- FC(F)(F)C1CCCO1.O: barrier 3.13 ± 0.03 eV; ΔE 0.10 ± 0.03 eV  (loss of water)
- F.OCCCC(O)=C(F)F: barrier 3.48 ± 0.03 eV; ΔE 1.37 ± 0.03 eV  (loss of hydrogen fluoride)
- C=O.CCC(O)C(F)(F)F: barrier 4.16 ± 0.03 eV; ΔE 0.77 ± 0.03 eV  (loss of formaldehyde)
- O=C(CCCO)C(F)(F)F.[H][H]: barrier 4.23 ± 0.03 eV; ΔE 1.25 ± 0.03 eV  (loss of hydrogen)